Computed reactions, easiest found (electronic energies, gas phase; products apart; closed-shell steps only)

From O=C=C(Br)C(=O)N1CC1

| product | barrier (kcal/mol) | reaction energy (kcal/mol) |
|---|---|---|
| O=C=C(Br)C1=NCCO1 | 43.3 ± 0.7 | -13.0 ± 0.6 |
| C=C/N=C(\O)C(Br)=C=O | 55.5 ± 2.1 | -5.2 ± 0.6 |
| C1=NC1.O=C=C(Br)C=O | 58.8 ± 0.6 | 42.3 ± 0.6 |

From CC(=O)Nc1c[n+](C)[c-]n1C

| product | barrier (kcal/mol) | reaction energy (kcal/mol) |
|---|---|---|
| CC(=O)NC1[C]N(C)[C]N1C | 63.9 ± 0.8 | 44.9 ± 0.8 |
| C=C(O)Nc1c[n+](C)[c-]n1C | 68.9 ± 0.8 | 24.5 ± 0.8 |
| CC(=O)N1[C@@H]2[C@H]1N(C)[C]N2C | 70.7 ± 0.8 | 36.6 ± 0.8 |
| CC1=N[C@@H]2[C@H](O1)N(C)[C]N2C | 70.8 ± 0.8 | 9.4 ± 0.8 |
| CC(=O)[N-]C1=CN(C)[C][NH+]1C | 76.9 ± 0.8 | 44.4 ± 0.8 |
| C.Cn1[c-][n+](C)cc1N=C=O | 84.9 ± 0.8 | 15.2 ± 0.8 |

From CC/C(N)=C(\C)SCOC

| product | barrier (kcal/mol) | reaction energy (kcal/mol) |
|---|---|---|
| CCC(=N)C(C)=S.COC | 60.0 ± 2.1 | 19.8 ± 0.7 |
| C/C=C(\N)CC.COC=S | 69.8 ± 2.1 | 10.2 ± 0.7 |
| CCC(=N)C(C)SCOC | 81.2 ± 0.7 | -0.1 ± 0.7 |
| COCSC(C)C1(N)CC1 | 85.6 ± 0.7 | 14.8 ± 0.7 |